Loss of water, calculated barrier (gas phase, electronic energies; closed-shell steps only; ±0.6 kcal/mol)

(barrier; kcal/mol)
CNC(CNP)PC(=O)O>>CNC1CN(P)C(=O)P1.O  45
C[C@@H](S)[C@H](O)CF>>CC(S)/C=C/F.O  79
CPCC(C)C(O)O>>CPCC(C)C=O.O  48
C/C=C(/O)C(C)(C)CF>>CC#CC(C)(C)CF.O  76
CC(Cl)C(N)(O)O>>CC(Cl)C(N)=O.O  37
NN(O)C(C=O)CBr>>N/N=C(\C=O)CBr.O  38
CC(ON)C(C)(C)O>>C=C(C)C(C)ON.O  72
NC(O)=C=NCF>>N=C=C=NCF.O  67
C=C(C)SC(N)O>>C=C(C)SC=N.O  53
CO[C@@](C)(O)C[C@H](C)N>>CO/C(C)=C/C(C)N.O  67
CCCOC(O)SO>>CCCOC(O)=S.O  64
C=NC(C)(O)NC>>C=N/C(C)=N\C.O  46
C=C[C@@](CS)(NN)[C@@H](C)O>>C=CC(C=C)(CS)NN.O  73
N[C@H](O)N[C@@H](N)O>>N/C=N/C(N)O.O  48
CC(C)C(O)=C=C=CN>>CC(C)=C=C=C=CN.O  85
CC(C)/C=N/C(C)O>>C=C/N=C/C(C)C.O  72
CC/C(Br)=C/CO>>C=C=C(Br)CC.O  74
CC(C)/C=N/C(C)O>>C/C=N/C=C(C)C.O  72